Calculated reactions, lowest barriers found (gas phase, no zero-point energy; products apart; closed-shell steps only; from a machine-learned potential)

**CCC[C@H](OC)[C@@H](Br)CO**

| product | barrier (eV) | reaction energy (eV) | kind |
|---|---|---|---|
| CC/C=C/C(Br)CO.CO | 3.11 ± 0.03 | 0.76 ± 0.03 | loss of methanol |
| C=C(Br)C(CCC)OC.O | 3.17 ± 0.03 | 0.59 ± 0.03 | loss of water |
| C.CCCC(=O)C(Br)CO | 3.92 ± 0.09 | -0.22 ± 0.03 | loss of methane |
| C=O.CCCC(CBr)OC | 4.33 ± 0.03 | 0.93 ± 0.03 | loss of formaldehyde |
| C.C=C[C@H](OC)[C@@H](Br)CO | 4.35 ± 0.09 | 0.97 ± 0.03 | loss of methane |


**C1=C2CCC(C2)N1**

| product | barrier (eV) | reaction energy (eV) | kind |
|---|---|---|---|
| C1=[NH+][CH-]CC12CC2 | 1.35 ± 0.02 | -0.08 ± 0.02 |  |
| C=C1[CH-][NH+]=CCC1 | 1.40 ± 0.03 | -1.07 ± 0.02 | ring opening |
| N=C[C@]12CC[C@H]1C2 | 1.41 ± 0.02 | -1.02 ± 0.02 | [1,3] shift of a group |